Computed reactions, easiest found (electronic energies, gas phase; products apart; closed-shell steps only)

# C=C(ON)C(C)(F)Br

| product | barrier (kcal/mol) | reaction energy (kcal/mol) |
|---|---|---|
| C/C(F)=C(/CBr)ON | 45.5 ± 2.1 | +1.5 ± 0.6 |
| Br.C=C(F)C(=C)ON | 47.6 ± 0.6 | +19.1 ± 0.6 |
| C[C@@]1(F)C[C@@]1(Br)ON | 57.0 ± 0.6 | +12.0 ± 0.6 |
| C=C(Br)C(=C)ON.F | 64.9 ± 0.6 | +14.4 ± 0.6 |